[1,4] shift of a group, calculated barrier and reaction energy (gas phase, no zero-point energy; closed-shell steps only; from a machine-learned potential)

barrier, reaction energy in kJ/mol
O=S([O-])COc1ccccc1>>O=S(C[O-])Oc1ccccc1  163 ± 3  98 ± 3
CC(=S)C1CO1>>CC1=[S+]CC1[O-]  202 ± 2  147 ± 2
CO/C(S)=C(/C)S>>C[SH+]/C(C)=C(\[O-])S  204 ± 9  55 ± 2
O=[N+]([O-])CC=S>>O=NCC=S=O  232 ± 9  -2 ± 2
F[C@@]1(N=S)OC[C@H]2O[C@H]21>>[O-][C@@H]1[C@@H]2CO[C@@]1(F)[N+]2=S  251 ± 9  162 ± 9
CSCS(=O)[O-]>>COS(=O)C[S-]  251 ± 2  79 ± 2
CS(=O)CS(=O)[O-]>>COS(=O)CS[O-]  260 ± 2  114 ± 2
CC(=C=C=O)[SiH](C)C>>CC#C[C]O[SiH](C)C  305 ± 2  131 ± 2
CS(=O)(=O)CS(=O)[O-]>>COS(=O)CS(=O)[O-]  312 ± 3  89 ± 2